Calculated reactions (electronic energies, gas phase; relative to separate molecules; closed-shell steps only; machine-learned potential)

reaction, barrier (kJ/mol)
CO/C(=C/O)C(C)O -> C/C=C(\C=O)OC.O | 167 ± 1
CO/C(=C/O)C(C)O -> C.CO/C(C=O)=C\O | 263 ± 2
CO/C(=C/O)C(C)O -> C=C/C(=C\O)OC.O | 310 ± 1
CO/C(=C/O)C(C)O -> C.CO/C(C=O)=C/O | 311 ± 2
CC1=C(CC#CC=O)OO1 -> CC(=O)C(=O)CC#CC=O | 54 ± 9
CC1=C(CC#CC=O)OO1 -> C[C@]12OC=C=C3C[C@@]31OO2 | 232 ± 2
FC#CC1CO1.NCOCO -> OCOC[NH2+]/C(F)=[C-]\C1CO1 | 82 ± 3
FC#CC1CO1.NCOCO -> OCOCNC(C#CF)CO | 181 ± 3
FC#CC1CO1.NCOCO -> NCOCOC(C#CF)CO | 212 ± 3
N=C=C(CO)C(N)NN -> N=C=C(CO)C([NH3+])[N-]N | 229 ± 3
N=C=C(CO)C(N)NN -> N=C=C(C=N)CO.NN | 250 ± 3
N=C=C(CO)C(N)NN -> N.N=C=C(/C=N/N)CO | 253 ± 3
N=C=C(CO)C(N)NN -> NNC(N)C1=C(N)OC1 | 324 ± 3
C=C(O)CP.CPC1(S)CC1 -> CPC1(SCC(O)CP)CC1 | 226 ± 4
C=C(O)CP.CPC1(S)CC1 -> CP(CC(O)CP)C1(S)CC1 | 287 ± 3
C=C(O)CP.CPC1(S)CC1 -> CP[C@]1(S)C[C@H]1C[C@H](O)CP | 429 ± 4
O=C1C=CCC(CCO)C1 -> C=CC=C=O.C=CCCO | 323 ± 2
O=C1C=CCC(CCO)C1 -> C=C(CCO)CCC=C=O | 338 ± 9
O=C1C=CCC(CCO)C1 -> OCCC1C=CC=C(O)C1 | 363 ± 2
O=C1C=CCC(CCO)C1 -> C=CCC(C=C=O)CCO | 375 ± 2
O=C1C=CCC(CCO)C1 -> C=O.CC1CC=CC(=O)C1 | 394 ± 2